[R]C1=CC(=O)OC1=O with hydrogen chloride (addition): calculated barriers for 12 substituents R (gas phase, no zero-point energy; relative to separate molecules; closed-shell steps only; lowest routes found; ±3 kJ/mol)

R = 2-hydroxyethyl: Cl.O=C1C=C(CCO)C(=O)O1 → O=C1OC(=O)[C@@H](CCO)[C@@H]1Cl

| R | barrier relative to R = H (kJ/mol) | reaction energy (kJ/mol) |
|---|---|---|
| H | 0 | -51 |
| carboxymethyl | 0 | -48 |
| cyano | 8 | -37 |
| methylsulfinyl | 8 | -48 |
| methyl | 11 | -35 |
| oxiranyl | 12 | -40 |
| cyclopropyl | 13 | -30 |
| isopropenyl | 14 | -22 |
| 2-hydroxyethyl | 14 | -36 |
| ethynyl | 14 | -27 |
| bromo | 16 | -45 |
| methoxymethyl | 21 | -37 |
(R = H: 212 kJ/mol)